Partners for C[Si](C)(Cl)CCCl: lowest computed barriers found (gas phase, no zero-point energy; relative to separate molecules; products apart, ions in contact; closed-shell steps only; from a machine-learned potential)

vinyl alcohol: C=CO[Si](C)(C)CCCl.Cl, barrier 27 ± 1 kcal/mol, ΔE 3 ± 1 kcal/mol
cyclopentadiene: C[Si](C)(CCCl)[C@H]1C=C[C@@H](Cl)C1, barrier 47 ± 1 kcal/mol, ΔE 13 ± 1 kcal/mol
silane: C[SiH](C)CCCl.[SiH3]Cl, barrier 48 ± 1 kcal/mol, ΔE 6 ± 1 kcal/mol
hydrazine: C[Si](C)(Cl)CC[NH2+]N.[Cl-], barrier 50 ± 1 kcal/mol, ΔE -14 ± 1 kcal/mol
isoprene: C/C=C(/C)CC(CCl)[Si](C)(C)Cl, barrier 53 ± 2 kcal/mol, ΔE -21 ± 1 kcal/mol
acetic acid: CC(C)(O)O[Si](C)(Cl)CCCl, barrier 57 ± 1 kcal/mol, ΔE -22 ± 1 kcal/mol